Lowest calculated barriers found (gas phase, no zero-point energy; products apart, ions in contact; closed-shell steps only)

From CCC(C)/C(C)=C\P
* C/C=C(\C)CP.C=C, barrier 58.8 ± 0.6 kcal/mol, ΔE 26.9 ± 0.6 kcal/mol
* CC[C@@H](C)[C@@H](C)C=P, barrier 64.3 ± 0.6 kcal/mol, ΔE 2.3 ± 0.6 kcal/mol
* C/C=C(/C)CP.C=C, barrier 64.5 ± 0.6 kcal/mol, ΔE 26.3 ± 0.6 kcal/mol
* C/C=C(\C)C=P.CC, barrier 70.8 ± 0.6 kcal/mol, ΔE 17.8 ± 0.6 kcal/mol
* CC[C@@H](C)[C@H](C)C=P, barrier 73.5 ± 0.6 kcal/mol, ΔE 2.7 ± 0.6 kcal/mol
From C#C[C@@](N)(C#N)[C@H](N)CC
* C=C1N[C@H](CC)[C@]1(N)C#N, barrier 70.0 ± 0.7 kcal/mol, ΔE -12.5 ± 0.7 kcal/mol
* C=C1CC[C@@H](N)[C@]1(N)C#N, barrier 75.2 ± 0.7 kcal/mol, ΔE -34.6 ± 0.7 kcal/mol
* CC[C@H]1NC[C-]2[NH2+][C@@]21C#N, barrier 77.0 ± 2.1 kcal/mol, ΔE 30.2 ± 0.7 kcal/mol
* C[C@H]1C[C-]2[NH2+][C@]2(C#N)[C@@H]1N, barrier 77.2 ± 0.7 kcal/mol, ΔE 26.9 ± 0.7 kcal/mol
* C#C[C@@]1(N)C(=N)N[C@@H]1CC, barrier 89.5 ± 0.7 kcal/mol, ΔE 10.4 ± 0.7 kcal/mol
From CCN(O)C(=S)C#N
* CCN([O-])C(=S)C#[NH+], barrier 61.7 ± 0.6 kcal/mol, ΔE 42.9 ± 0.6 kcal/mol
* C/C=N\C(=S)C#N.O, barrier 74.9 ± 0.6 kcal/mol, ΔE -11.1 ± 0.6 kcal/mol
* C/C=N\O.N=C=C=S, barrier 84.3 ± 0.6 kcal/mol, ΔE 60.8 ± 2.1 kcal/mol
* CC1C(=N)C(=S)N1O, barrier 98.1 ± 0.7 kcal/mol, ΔE 18.9 ± 0.6 kcal/mol
From C=C=C(OC)C(=O)SN
* C=O.CC#CC(=O)SN, barrier 53.4 ± 0.6 kcal/mol, ΔE 10.3 ± 0.6 kcal/mol
* COc1ccoc1SN, barrier 54.5 ± 0.6 kcal/mol, ΔE -16.6 ± 0.6 kcal/mol
* C#CC(=C=O)OC.NS, barrier 73.6 ± 2.1 kcal/mol, ΔE 50.8 ± 0.6 kcal/mol
* C=C=C=C(O)SN.C=O, barrier 78.9 ± 0.7 kcal/mol, ΔE 34.9 ± 0.6 kcal/mol
* C=C=C(OC)C([O-])=[SH]#[NH+], barrier 88.3 ± 0.7 kcal/mol, ΔE 55.0 ± 0.6 kcal/mol
From CC1(C)[C@@H](S)[C@@]1(C)OBr
* CC(=O)C(C)(C)[CH-][SH+]Br, barrier 13.1 ± 2.1 kcal/mol, ΔE -25.2 ± 0.6 kcal/mol
* CC(=O)C(C)(C)C=[SH+].[Br-], barrier 13.4 ± 2.1 kcal/mol, ΔE 8.0 ± 2.2 kcal/mol
* Br.C=C(C)C(S)C(C)=O, barrier 14.9 ± 2.1 kcal/mol, ΔE -33.9 ± 0.6 kcal/mol
* CC(C)(Br)[C@]1(C)O[C@@H]1S, barrier 45.0 ± 2.2 kcal/mol, ΔE -29.2 ± 0.6 kcal/mol
From CC=C=C(C)C(N)O
* CC=C=C(C)C=O.N, barrier 40.4 ± 0.6 kcal/mol, ΔE 5.8 ± 0.6 kcal/mol
* CC=C=C(C)C=N.O, barrier 51.6 ± 0.6 kcal/mol, ΔE 9.0 ± 0.6 kcal/mol
* CC=C=CC.NC=O, barrier 67.0 ± 0.6 kcal/mol, ΔE 2.0 ± 0.6 kcal/mol